Calculated reaction energies (gas phase, no zero-point energy; products apart; machine-learned potential, ±0.5 kcal/mol)

Reactant: CC(=S)C(N)(F)Cl
Product: C[C@]1(Cl)S[C@@]1(N)F
Reaction energy: 6 kcal/mol

Reactant: CC(=S)C(N)(F)Cl
Product: C/C(SCl)=C(/N)F
Reaction energy: 2 kcal/mol

Reactant: CC(=S)C(N)(F)Cl
Product: CC(=S)C(=N)F.Cl
Reaction energy: 12 kcal/mol

Reactant: CC(=S)C(N)(F)Cl
Product: C=C([S-])C(=[NH2+])Cl.F
Reaction energy: 28 kcal/mol

Reactant: CC(=S)C(N)(F)Cl
Product: CC(=S)C(=N)Cl.F
Reaction energy: 11 kcal/mol

Reactant: CC(=S)C(N)(F)Cl
Product: C[C@]1(S)N[C@]1(F)Cl
Reaction energy: 22 kcal/mol

Reactant: CC(=S)C(N)(F)Cl
Product: C=C(S)C(N)(F)Cl
Reaction energy: 5 kcal/mol